Calculated reactions, lowest barriers found (gas phase, no zero-point energy; products apart; closed-shell steps only)

reaction, reaction energy, barrier (kcal/mol)
C=C(C)CNC(C)=O>>C=C(C)COC(C)=N,16.4 ± 0.6,56.8 ± 0.6
C=C(C)CNC(C)=O>>C=C1NCC(C)(C)O1,11.7 ± 0.6,62.0 ± 0.6
C=C(C)CNC(C)=O>>C=C(C)CNC(=C)O,25.1 ± 0.6,67.3 ± 0.6
C=C(C)CNC(C)=O>>CC1=NCC(C)(C)O1,-3.5 ± 0.6,70.2 ± 0.6
C=C(C)CNC(C)=O>>C=C1CNC(C)OC1,19.7 ± 0.6,74.7 ± 0.6
C=C(C)CNC(C)=O>>CC1=CC(C)(O)NC1,8.0 ± 0.6,79.9 ± 0.6
C=C(C)CNC(C)=O>>CC1=NCC(C)CO1,3.3 ± 0.6,80.0 ± 0.6
C=C(C)CNC(C)=O>>CC(=O)/C=C(/C)CN,12.0 ± 0.6,82.2 ± 0.6
C=C(C)CNC(C)=O>>C.C=C(C)CN=C=O,16.4 ± 0.6,86.3 ± 0.6
C=C(C)CNC(C)=O>>C=CC.C=NC(C)=O,35.2 ± 0.6,98.9 ± 0.6
CC(=O)NCC(F)F>>C/C(O)=N\CC(F)F,12.9 ± 0.6,47.0 ± 0.6
CC(=O)NCC(F)F>>C=C(O)NCC(F)F,26.3 ± 0.6,67.7 ± 0.6
CC(=O)NCC(F)F>>CC(=O)N/C=C\F.F,19.4 ± 0.6,70.6 ± 0.6
CC(=O)NCC(F)F>>CC(=N)OCC(F)F,18.0 ± 0.6,74.8 ± 0.6
CC(=O)NCC(F)F>>C=C(F)F.CC(=N)O,35.4 ± 0.6,81.4 ± 0.6
CC(=O)NCC(F)F>>C[C@@]1(F)NC[C@H](F)O1,8.2 ± 0.6,85.1 ± 0.6
CC(=O)NCC(F)F>>C.O=C=NCC(F)F,17.9 ± 0.6,87.5 ± 0.6
N#CCC(=O)NCc1ccncc1>>N#CC[C@@]1(O)NC=C2C=CN=C[C@H]21,34.0 ± 0.9,72.7 ± 0.9
N#CCC(=O)NCc1ccncc1>>N#CCC(=O)N1CC12C=CN=CC2,48.2 ± 0.9,76.7 ± 0.9
N#CCC(=O)NCc1ccncc1>>CC#N.O=C=NCc1ccncc1,16.7 ± 0.9,85.0 ± 0.9
CC(C)CNC(=O)CC1CC1>>CC(C)C/N=C(/O)CC1CC1,13.8 ± 0.8,45.9 ± 0.8
CC(C)CNC(=O)CC1CC1>>C=C(C)CC(=O)NCC(C)C,-10.2 ± 0.8,71.7 ± 2.2
CC(C)CNC(=O)CC1CC1>>C=CCCC(=O)NCC(C)C,-6.4 ± 0.8,73.6 ± 2.1
CC(=O)NCc1ccc(N)cc1>>CC(=O)NCC1=CCC(=N)C=C1,26.8 ± 0.8,81.8 ± 0.8
CC(=O)NCc1ccc(N)cc1>>C=NC(C)=O.Nc1ccccc1,34.0 ± 0.8,84.4 ± 0.9
CC(=O)NCc1ccc(N)cc1>>C.Nc1ccc(CN=C=O)cc1,16.2 ± 0.8,86.4 ± 0.8
CC(=O)NCCCO>>CC(O)NCCC=O,22.3 ± 0.6,49.2 ± 0.6
CC(=O)NCCCO>>C/C(O)=N\CCCO,17.2 ± 0.6,51.0 ± 0.6
CC(=O)NCCCO>>CC(=O)OCCCN,6.4 ± 0.6,52.4 ± 0.6
CC(=O)NCCCO>>C=CCO.CC(=N)O,36.0 ± 0.6,70.6 ± 0.6
CC(=O)NCCCO>>C=C(O)NCCCO,30.6 ± 0.6,72.5 ± 0.6
CC(=O)NCCCO>>C=CCNC(C)=O.O,17.4 ± 0.6,75.4 ± 0.6
CC(=O)NCCCO>>C=C=O.NCCCO,44.4 ± 0.6,82.7 ± 0.6
CC(=O)NCCCO>>C.O=C=NCCCO,20.6 ± 0.6,90.9 ± 0.6
CC(=O)NCCCO>>C=CCO.CC(N)=O,25.4 ± 0.6,94.1 ± 0.6
CC(=O)NCCCO>>C=O.CCNC(C)=O,23.2 ± 0.6,99.3 ± 0.6
CC(=O)NCCCO>>C=NC(C)=O.CCO,37.2 ± 0.6,105.4 ± 0.6
CN1O/C1=N\N>>C/N=C(/O)N=N,-51.8 ± 0.4,9.0 ± 2.0
CN1O/C1=N\N>>C/N=C(\[O-])N=[NH2+],-36.2 ± 0.4,12.5 ± 2.1
CN1O/C1=N\N>>CN([O-])C#[N+]N,13.7 ± 0.4,40.5 ± 0.4
C=C(C=O)/C=N/C(C)CC>>C=C.C=C(C=O)C/N=C\C,30.7 ± 0.7,59.8 ± 0.7
C=C(C=O)/C=N/C(C)CC>>CCC1CN1/C=C(\C)C=O,12.9 ± 0.7,73.8 ± 0.7